Isomers, calculated energies in kJ/mol (gas phase, electronic energies; best shapes found; machine-learned potential, ±3 kJ/mol)

| isomer | energy |
|---|---|
| CNC1CCC=C1CO | 0 |
| CC/C=C(\C=N\C)CO | 32 |
| C=C/C(CO)=C(\C)NC | 44 |
| C/N=C/CC/C=C/CO | 49 |
| CC/C=C(\C=N/C)CO | 58 |
| CN[C@]12CC[C@H]1[C@H]2CO | 126 |